Calculated reactions and barriers (gas phase, electronic energies; relative to separate molecules; machine-learned potential, ±3 kJ/mol)

O=C(ON=S)O[C@:1]12[O:2][C@H:3]1[S:4]2>>O=C(ON=S)O[C:1](=[O:2])[CH:3]=[S:4]
broken C1–S4, O2–C3
reaction energy -266 kJ/mol; barrier 7 kJ/mol

O=C(ON=S)O[C@:1]12[O:2][C@H:3]1[S:4]2>>O=C(ON=S)O[C:1]([CH:3]=[O:2])=[S:4]
broken C1–O2, C3–S4
reaction energy -240 kJ/mol; barrier 13 kJ/mol

C[C:5](=O)[O:4]C#[CH:3].O=C(F)[N:2]=[NH:1]>>C[C:5](=O)[N:2](C(=O)F)[NH:1][CH:3]=C=[O:4]
broken O4–C5; formed N1–C3, N2–C5
reaction energy -248 kJ/mol; barrier 122 kJ/mol

C#COC(=O)[CH3:3].FC(N=[NH:1])=[O:2]>>C#COC(=O)[CH2:3][NH:1]/N=C(/F)[OH:2]
broken C3–H4; formed N1–C3, O2–H4
reaction energy -67 kJ/mol; barrier 239 kJ/mol

CN(C)C(=[CH2:1])[C@@H:2]1N(C)[C@@H:3]1[OH:4]>>CN(C)/C([CH3:1])=[CH:2]\N(C)[CH:3]=[O:4]
broken C2–C3, O4–H5; formed C1–H5
reaction energy -115 kJ/mol; barrier 119 kJ/mol